Loss of carbon monoxide: 6 computed examples (gas phase, no zero-point energy; products apart; closed-shell steps only; machine-learned potential)

barrier, reaction energy in kcal/mol
- C=C(/C=C/N)NC=O → CC(=N)/C=C/N.[C-]#[O+]: 51.8 ± 0.6, +6.3 ± 0.6
- C[C@H](CN)[C@H](C)C(=O)Cl → C[C@H](Cl)[C@H](C)CN.[C-]#[O+]: 72.8 ± 0.6, +10.5 ± 0.6
- CCC[C@H]1OC(=O)[Si@@H]1Br → CCC[C@H]1O[Si@@H]1Br.[C-]#[O+]: 25.0 ± 0.6, +3.4 ± 0.6
- CC(=O)[Si](C)(CBr)CC#N → C[Si](C)(CBr)CC#N.[C-]#[O+]: 88.2 ± 0.7, -5.4 ± 0.7
- NSC1=N[C@]23CO[C@]12O3 → NSC1N=C1C=O.[C-]#[O+]: 82.3 ± 2.1, -62.0 ± 2.1
- CC(N)(C=C=O)CCO → CC1(N)CCOC1.[C-]#[O+]: 66.3 ± 0.7, -7.4 ± 0.6